Easiest reactions found, calculated (gas phase, no zero-point energy; products apart; from a machine-learned potential, ±0.7 kcal/mol)

product, barrier, reaction energy (kcal/mol)

C=C(N)NC(C)(S)C#CC
CC#CC(C)([S-])/[NH+]=C(/C)N	19.9	-2.9
C=C(N)[NH2+]C(C)([S-])C#CC	31.9	20.3
C=C(N)/N=C(\C)C#CC.S	36.8	12.7
CC#CC(C)(S)/N=C(/C)N	54.0	-12.0
CC#CC(C)(S)NC(C)=N	59.1	-11.2